Calculated relative energies of isomers, kJ/mol (gas phase, electronic energies; best shapes found; ±2 kJ/mol)

isomer,energy
O=C1NCCSC1=S,0
NC1CSC(=C=O)S1,89
N/C=C\SC(=S)C=O,98
N=CCSC(=S)C=O,107
O=CC1([S-])[NH+]=CCS1,157